Calculated reactions (gas phase, electronic energies; relative to separate molecules; closed-shell steps only)

{
  "reactant": "C=C(F)C1=C(N)C(O)(S)CP1",
  "reactions_kj_mol": [
    {
      "product": "C/C(F)=C1/PCC(O)(S)C1=N",
      "barrier": 139,
      "error": 3,
      "type": "[1,5] hydrogen shift"
    },
    {
      "product": "C=C(F)C1=PCC(O)=C1N.S",
      "barrier": 168,
      "error": 3,
      "type": "loss of hydrogen sulfide"
    },
    {
      "product": "C=C(F)C1=C(N)C(=O)CP1.S",
      "barrier": 169,
      "error": 3,
      "type": "loss of hydrogen sulfide"
    },
    {
      "product": "C=C(F)C1=C(N)C(=S)CP1.O",
      "barrier": 170,
      "error": 3,
      "type": "loss of water"
    },
    {
      "product": "NC1=C(O)CP/C1=C(\\F)CS",
      "barrier": 226,
      "error": 9,
      "type": "[1,5] shift of a group"
    },
    {
      "product": "C=C(F)/C(=[C-]\\[NH3+])PCC(O)=S",
      "barrier": 326,
      "error": 3
    },
    {
      "product": "C=C(F)/C(=C\\N)PCC(O)=S",
      "barrier": 344,
      "error": 3
    },
    {
      "product": "C=C(F)/C(PC)=C(\\N)C(=O)S",
      "barrier": 367,
      "error": 3
    }
  ]
}


{
  "reactant": "CC(P)CNOC=N",
  "reactions_kj_mol": [
    {
      "product": "CC(P)C=N.NC=O",
      "barrier": 155,
      "error": 2
    },
    {
      "product": "C[C@H](P)CN1O[C@H]1N",
      "barrier": 233,
      "error": 2
    },
    {
      "product": "CC(P)C=N.N=CO",
      "barrier": 239,
      "error": 2
    }
  ]
}


{
  "reactant": "CSC(=C=C=O)C#N",
  "reactions_kj_mol": [
    {
      "product": "C=S.N#CC#CC=O",
      "barrier": 219,
      "error": 2
    },
    {
      "product": "CC(=C=O)C(=S)C#N",
      "barrier": 229,
      "error": 2,
      "type": "[1,3] shift of a group"
    },
    {
      "product": "[C-]#[N+]C(=C=C=O)SC",
      "barrier": 236,
      "error": 2,
      "type": "[1,2] shift of a group"
    },
    {
      "product": "C=S.N=C=C=C=C=O",
      "barrier": 274,
      "error": 3
    },
    {
      "product": "[O-]C#CC1=C=[NH+]CS1",
      "barrier": 317,
      "error": 2
    },
    {
      "product": "COC#CC(=S)C#N",
      "barrier": 349,
      "error": 4,
      "type": "[1,5] shift of a group"
    },
    {
      "product": "C/N=C1\\SC1=C=C=O",
      "barrier": 371,
      "error": 9
    },
    {
      "product": "N=C1CSC1=C=C=O",
      "barrier": 378,
      "error": 2
    }
  ]
}


{
  "reactant": "C1O[SiH2]1",
  "reactions_kj_mol": [
    {
      "product": "C1[OH+][SiH-]1",
      "barrier": 240,
      "error": 1,
      "type": "[1,2] hydrogen shift"
    },
    {
      "product": "O=C[SiH3]",
      "barrier": 247,
      "error": 1
    },
    {
      "product": "C1=[SiH]O1.[H][H]",
      "barrier": 379,
      "error": 1,
      "type": "loss of hydrogen"
    }
  ]
}


{
  "reactant": "CC1(Cl)SC(F)=C1C=O",
  "reactions_kj_mol": [
    {
      "product": "C/C(Cl)=C(/C=O)C(F)=S",
      "barrier": 97,
      "error": 3,
      "type": "ring opening"
    },
    {
      "product": "CC1(Cl)OC=C1C(F)=S",
      "barrier": 137,
      "error": 3,
      "type": "[1,5] shift of a group"
    },
    {
      "product": "CC1=C(C=O)C(F)(Cl)S1",
      "barrier": 239,
      "error": 3,
      "type": "[1,3] shift of a group"
    },
    {
      "product": "C=C1SC(F)=C1C=O.Cl",
      "barrier": 254,
      "error": 3,
      "type": "loss of hydrogen chloride"
    }
  ]
}


{
  "reactant": "CNON(C)/C(Cl)=C\\SC",
  "reactions_kj_mol": [
    {
      "product": "C/N=C(Cl)/C=[S+]/C.CN[O-]",
      "barrier": 39,
      "error": 3,
      "type": "dissociation"
    },
    {
      "product": "C/N=C(/Cl)C(SC)[NH+](C)[O-]",
      "barrier": 50,
      "error": 3,
      "type": "[2,3] sigmatropic shift"
    }
  ]
}


{
  "reactant": "CC(S)(Cl)CCN",
  "reactions_kj_mol": [
    {
      "product": "CC(=S)CCN.Cl",
      "barrier": 163,
      "error": 2,
      "type": "loss of hydrogen chloride"
    },
    {
      "product": "C/C(S)=C\\CN.Cl",
      "barrier": 170,
      "error": 2,
      "type": "loss of hydrogen chloride"
    },
    {
      "product": "C=C(S)CCN.Cl",
      "barrier": 176,
      "error": 2,
      "type": "loss of hydrogen chloride"
    },
    {
      "product": "C/C(Cl)=C\\CN.S",
      "barrier": 284,
      "error": 9,
      "type": "loss of hydrogen sulfide"
    },
    {
      "product": "C=CC(C)(S)Cl.N",
      "barrier": 284,
      "error": 2,
      "type": "loss of ammonia"
    },
    {
      "product": "C.NCCC(=S)Cl",
      "barrier": 370,
      "error": 9,
      "type": "loss of methane"
    },
    {
      "product": "NCCC(Cl)CS",
      "barrier": 388,
      "error": 2
    }
  ]
}


{
  "reactant": "[NH2+]=CCC1CO1",
  "reactions_kj_mol": [
    {
      "product": "[NH2+]=C/C=C/CO",
      "barrier": 178,
      "error": 2
    },
    {
      "product": "OC1CC=[NH+]C1",
      "barrier": 195,
      "error": 2
    },
    {
      "product": "N=CCC1C[OH+]1",
      "barrier": 215,
      "error": 2,
      "type": "[1,5] hydrogen shift"
    },
    {
      "product": "CC(=O)CC=[NH2+]",
      "barrier": 249,
      "error": 9
    },
    {
      "product": "[NH2+]=C1CC1CO",
      "barrier": 285,
      "error": 2
    }
  ]
}


{
  "reactant": "CCOC(N)=S.S/N=N\\C1CC1",
  "reactions_kj_mol": [
    {
      "product": "CCOC(=N)SN(NS)C1CC1",
      "barrier": 152,
      "error": 4,
      "type": "addition"
    },
    {
      "product": "CCOC(N)SN(S)N=C1CC1",
      "barrier": 300,
      "error": 4,
      "type": "addition"
    }
  ]
}


{
  "reactant": "C=C(C(C)=O)C1COCS1",
  "reactions_kj_mol": [
    {
      "product": "CC(=O)/C(C)=C/COC=S",
      "barrier": 242,
      "error": 9
    },
    {
      "product": "C=C(O)C(=C)C1COCS1",
      "barrier": 285,
      "error": 3,
      "type": "[1,3] hydrogen shift"
    },
    {
      "product": "C[C@]1([C@@H]2COCS2)CC1=O",
      "barrier": 311,
      "error": 3
    },
    {
      "product": "C=C(SCO)C(=C)C(C)=O",
      "barrier": 321,
      "error": 3
    }
  ]
}


{
  "reactant": "COC(C=N)OC#CS",
  "reactions_kj_mol": [
    {
      "product": "CO/C=C/NC(S)=C=O",
      "barrier": 79,
      "error": 3,
      "type": "[3,3] sigmatropic shift"
    },
    {
      "product": "COC=C=N.O=C=CS",
      "barrier": 169,
      "error": 3
    },
    {
      "product": "CO[C@H]1N[C@@H]1C(S)=C=O",
      "barrier": 173,
      "error": 3
    },
    {
      "product": "COC(C=N)[O+]=C=C[S-]",
      "barrier": 188,
      "error": 3,
      "type": "[1,2] hydrogen shift"
    },
    {
      "product": "C=O.N/C=C/OC#CS",
      "barrier": 238,
      "error": 3,
      "type": "loss of formaldehyde"
    }
  ]
}


{
  "reactant": "O=C1CC(=S)OCN1",
  "reactions_kj_mol": [
    {
      "product": "C=NC(=O)CC(=O)S",
      "barrier": 190,
      "error": 2
    },
    {
      "product": "OC1=NCOC(=S)C1",
      "barrier": 198,
      "error": 2,
      "type": "[1,3] hydrogen shift"
    },
    {
      "product": "O=C1C=C(S)OCN1",
      "barrier": 227,
      "error": 2,
      "type": "[1,3] hydrogen shift"
    },
    {
      "product": "OC1=CC(=S)OCN1",
      "barrier": 257,
      "error": 2,
      "type": "[1,3] hydrogen shift"
    },
    {
      "product": "C=C(S)OCN=C=O",
      "barrier": 298,
      "error": 2
    }
  ]
}